Isomers by computed energy, eV (gas phase, no zero-point energy; best shapes found)

isomer,energy
CBNCS(C)(=O)=O,0.00
C[BH2-]/[NH+]=C/S(C)(=O)=O,1.90 ± 0.02
C=S(=O)(O)/C=[NH+]/[BH2-]C,3.89 ± 0.02
C[BH2-][NH+]=C=S(C)(=O)O,3.91 ± 0.02

---

isomer,energy
CSCC(C(=O)[O-])c1ccc(C(F)(F)F)cc1,0.00
CSC/C(=C(\[O-])O)c1ccc(C(F)(F)F)cc1,0.41 ± 0.05
CSC/C=C(/[O-])Oc1ccc(C(F)(F)F)cc1,1.24 ± 0.05